Isomers, calculated energies in kcal/mol (electronic energies, gas phase; best shapes found; from a machine-learned potential, ±0.6 kcal/mol)

isomer,energy
C=C/C(F)=N/C,0.0
C=N/C(F)=C\C,5.7
C=CC1(F)CN1,20.1
C=C=C(F)CN,25.8
C=C[C-](F)[NH+]=C,37.8

---

isomer,energy
CC[C@]1(C)CC[C@@H](O)[C@H]1O,0.0
CC[C@H](C)CC[C@@H](O)C=O,7.2
C/C=C(/C)[C@H](O)[C@H](O)CC,13.6
CC/C(C)=C/CC(O)CO,16.1

---

isomer,energy
CC(C=S)NC=O,0.0
CC1NCOC1=S,2.8
C=NC(C)C(O)=S,11.0
C[C@H]1N2CO[C@]12S,49.5

---

isomer,energy
NCOC1N=COP1,0.0
C1NN2COPC2O1,22.3
OCNN1C=POC1,26.6
O=CN1NCOC1P,27.0
POC[N+]1=COC[N-]1,60.0

---

isomer,energy
CC/C=C\C1=NC/1=N\CO,0.0
C=N[C]C(/C=C\CC)=N\O,32.3
C=NC(=C=CCCC)N=O,37.5
C=NC1=C(/C=C\CC)N1O,49.9
CCC=C=C1/C(=N\C)N1O,60.4

---

isomer,energy
CC1=CCC(O)P1C,0.0
C[C@H]1C(=O)P(C)[C@@H]1C,0.7
C=CC(C)P(C)C=O,13.2
C/C=C/CC1OP1C,13.9
C/C=C/CO/C=P/C,29.1
C/C=C/CO/C=P\C,29.8

---

isomer,energy
CCC1=NCCC1Br,0.0
C=CC(Br)(CC)N=C,24.2
C=N[C@]1(CC)C[C@@H]1Br,36.1

---

isomer,energy
NCC1=C(F)CC(N)C1,0.0
C/C(F)=C(/CN)CC=N,8.8
C/C(CN)=C(/F)CC=N,11.1
C=C(CN)C(F)CC=N,13.3

---

isomer,energy
NC(=S)C(O)CCS,0.0
N[C@]1(S)[C@@H](CS)[C@H]1O,30.1
[NH3+][C@]1([S-])[C@@H](CS)[C@H]1O,49.8
NC(=S)C([CH-][OH2+])CS,77.1

---

isomer,energy
N=C/C(CCO)=N\CO,0.0
O/C=N/C1(CCO)CN1,1.0
N=C/C(=C/CO)NCO,2.5